Computed reactant, transition state and product (gas phase, no zero-point energy; from a machine-learned potential, ±1.7 kJ/mol)

C=CC1(C)C=CCC=C1O → C[C@@H]1[C@]2(O)C=CC=C[C@]12C

Start (Å)
C 1.38 1.16 1.89
C 0.26 0.46 1.72
C -0.43 0.20 0.39
C -1.92 0.60 0.54
C 0.17 1.05 -0.70
C 0.78 0.57 -1.78
C 0.96 -0.89 -2.06
C 0.29 -1.75 -1.03
C -0.32 -1.26 0.05
O -0.86 -2.15 0.95
H 1.90 1.60 1.05
H 1.80 1.28 2.87
H -0.22 0.02 2.59
H -2.40 0.09 1.38
H -2.47 0.36 -0.37
H -1.99 1.67 0.73
H 0.07 2.12 -0.57
H 1.18 1.27 -2.51
H 0.57 -1.12 -3.05
H 2.03 -1.12 -2.11
H 0.31 -2.82 -1.17
H -1.47 -1.69 1.52

Saddle point (Å), 159 kJ/mol above the start
C 1.79 0.41 0.90
C 0.47 0.12 1.27
C -0.68 0.35 0.31
C -1.97 0.84 0.95
C -0.28 1.13 -0.91
C 0.64 0.64 -1.75
C 1.21 -0.69 -1.49
C 0.32 -1.61 -0.88
C -0.62 -1.13 -0.01
O -1.43 -1.99 0.67
H 1.96 1.37 0.43
H 2.57 0.08 1.58
H 0.26 -0.57 2.08
H -2.19 0.31 1.87
H -2.81 0.74 0.25
H -1.87 1.89 1.20
H -0.74 2.10 -1.07
H 0.98 1.21 -2.60
H 1.92 -1.07 -2.20
H 1.91 -0.27 -0.26
H 0.45 -2.68 -0.97
H -2.24 -1.54 0.91

Product (Å), -12 kJ/mol from the start
C 1.86 0.29 1.10
C 0.40 -0.04 1.20
C -0.66 0.49 0.25
C -1.95 0.96 0.86
C -0.25 1.18 -0.98
C 0.48 0.59 -1.95
C 0.80 -0.82 -1.89
C 0.39 -1.58 -0.86
C -0.28 -1.03 0.32
O -1.15 -1.90 0.98
H 2.05 1.26 1.54
H 2.45 -0.46 1.62
H 0.01 -0.10 2.21
H -2.24 0.32 1.69
H -2.76 0.94 0.13
H -1.85 1.98 1.23
H -0.61 2.19 -1.12
H 0.75 1.15 -2.83
H 1.31 -1.27 -2.73
H 2.18 0.32 0.06
H 0.53 -2.66 -0.87
H -1.82 -2.18 0.35

Changing bonds at start, saddle and product (Å; atoms numbered as listed): C7–H20 1.10, 1.48, 2.65; C1–H20 4.64, 1.35, 1.09; C2–C9 2.47, 2.10, 1.49